Easiest reactions found, calculated (electronic energies, gas phase; products apart; ±0.4 kcal/mol)

NCCC(=O)O
1. NCC=C(O)O; barrier 52.0 kcal/mol, energy change 20.9 kcal/mol
2. C=C(O)O.C=N; barrier 53.8 kcal/mol, energy change 49.3 kcal/mol
3. C=CC(=O)O.N; barrier 55.7 kcal/mol, energy change 16.1 kcal/mol
4. OC1(O)CCN1; barrier 61.1 kcal/mol, energy change 27.4 kcal/mol
5. O.O=C1CCN1; barrier 63.6 kcal/mol, energy change 23.1 kcal/mol
6. C=C.NC(=O)O; barrier 73.1 kcal/mol, energy change 12.6 kcal/mol
7. C=C(O)OCN; barrier 74.8 kcal/mol, energy change 30.0 kcal/mol
8. CCN.O=C=O; barrier 77.5 kcal/mol, energy change -3.3 kcal/mol
9. NCC=C=O.O; barrier 80.0 kcal/mol, energy change 39.2 kcal/mol
10. C=N.CC(=O)O; barrier 103.0 kcal/mol, energy change 22.4 kcal/mol